Computed reactions, easiest found (electronic energies, gas phase; products apart; ±1.8 kJ/mol)

# CCS(N)(=O)=O
* CCS(=N)(=O)O, Ea = 197 kJ/mol   ΔE 103 kJ/mol
* CC=S(N)(=O)O, Ea = 294 kJ/mol   ΔE 209 kJ/mol
* CCN.O=S=O, Ea = 324 kJ/mol   ΔE 47 kJ/mol